Calculated start, saddle point and product (gas phase, electronic energies; ±0.03 eV)

CS[C@@H](C)CO[C@@H](C)O → CC=O.CSC(C)CO (loss of acetaldehyde)

23
reactant, positions in Å
C 1.818 0.875 3.096
S 2.165 -0.178 1.678
C 0.802 0.311 0.584
C 0.919 1.743 0.091
C 0.805 -0.678 -0.576
O -0.290 -0.437 -1.451
C -1.440 -1.173 -1.126
C -2.583 -0.574 -1.909
O -1.264 -2.542 -1.397
H 1.928 1.928 2.851
H 2.546 0.616 3.861
H 0.818 0.683 3.480
H -0.124 0.184 1.152
H 1.863 1.881 -0.435
H 0.102 1.966 -0.594
H 0.878 2.455 0.914
H 0.777 -1.706 -0.212
H 1.712 -0.546 -1.166
H -1.629 -1.134 -0.050
H -2.732 0.464 -1.625
H -2.350 -0.610 -2.973
H -3.494 -1.137 -1.722
H -1.110 -2.626 -2.342

23
transition state, 1.98 eV above the reactant
C 1.737 1.046 2.933
S 2.226 -0.044 1.587
C 0.833 0.216 0.453
C 0.893 1.556 -0.261
C 0.875 -0.953 -0.517
O -0.151 -0.828 -1.506
C -1.662 -1.414 -1.054
C -2.647 -0.353 -1.441
O -1.545 -2.477 -1.812
H 1.685 2.081 2.609
H 2.506 0.958 3.698
H 0.783 0.734 3.354
H -0.081 0.146 1.048
H 1.796 1.619 -0.866
H 0.029 1.679 -0.913
H 0.903 2.377 0.454
H 0.758 -1.900 0.015
H 1.828 -0.963 -1.048
H -1.537 -1.542 0.031
H -2.506 0.560 -0.867
H -2.557 -0.148 -2.504
H -3.646 -0.743 -1.246
H -0.406 -1.836 -2.021

23
product, 0.34 eV relative to the reactant
C 2.394 1.645 2.261
S 2.577 0.244 1.146
C 1.149 0.529 0.061
C 1.279 1.790 -0.775
C 1.010 -0.707 -0.817
O -0.156 -0.588 -1.615
C -2.766 -2.491 -0.293
C -3.330 -1.109 -0.341
O -1.727 -2.827 -0.819
H 2.567 2.589 1.749
H 3.140 1.528 3.043
H 1.405 1.645 2.715
H 0.263 0.588 0.699
H 2.188 1.747 -1.374
H 0.422 1.875 -1.442
H 1.320 2.682 -0.153
H 0.959 -1.599 -0.190
H 1.892 -0.793 -1.460
H -3.351 -3.238 0.266
H -3.455 -0.743 0.678
H -2.684 -0.442 -0.903
H -4.325 -1.146 -0.786
H -0.651 -1.411 -1.521

Bond lengths, start to saddle to product (Å; atoms in order): O6–C7 1.40, 1.68, 3.49; O9–H23 0.96, 1.32, 1.91; O6–H23 2.50, 1.16, 0.96